[R]c1ccco1 with hydrogen chloride (addition): calculated barriers against R (gas phase, electronic energies; relative to separate molecules; lowest routes found; from a machine-learned potential)

R = 4-(trifluoromethyl)phenyl: Cl.FC(F)(F)c1ccc(-c2ccco2)cc1 → FC(F)(F)c1ccc(C2(Cl)C=CCO2)cc1

barrier, reaction energy (eV)
R = mercapto, 1.08 ± 0.02, 0.06 ± 0.02
R = oxiranyl, 1.07 ± 0.03, -0.01 ± 0.03
R = chloromethyl, 1.26 ± 0.02, -0.08 ± 0.02
R = trimethylsilyl, 1.11 ± 0.03, 0.11 ± 0.03
R = methylsulfinyl, 1.37 ± 0.03, -0.19 ± 0.03
R = acetyl, 1.37 ± 0.03, 0.14 ± 0.03
R = bromo, 1.27 ± 0.02, -0.08 ± 0.02
R = methoxymethyl, 1.08 ± 0.03, -0.06 ± 0.03
R = silyl, 1.29 ± 0.02, 0.17 ± 0.02
R = propynyl, 1.28 ± 0.03, 0.26 ± 0.03
R = 4-fluorophenyl, 1.11 ± 0.04, 0.16 ± 0.04
R = fluoromethyl, 1.19 ± 0.02, -0.08 ± 0.02
R = cyanomethyl, 1.25 ± 0.03, -0.07 ± 0.03
R = chloro, 1.25 ± 0.02, -0.05 ± 0.02
R = 4-(trifluoromethyl)phenyl, 1.19 ± 0.05, 0.18 ± 0.05